[R]COS(=O)(=O)O ([1,3] hydrogen shift): calculated barriers against R (electronic energies, gas phase; lowest routes found; ±0.6 kcal/mol)

R = tert-butyl: CC(C)(C)COS(=O)(=O)O → CC(C)(C)C[OH+]S(=O)(=O)[O-]

| R | barrier (kcal/mol) | reaction energy (kcal/mol) |
|---|---|---|
| 2-oxopropyl | 29 | 14 |
| 4-methoxyphenyl | 37 | 14 |
| cyclopropyl | 37 | 14 |
| dimethylamino | 37 | 14 |
| methylthio | 37 | 13 |
| vinyl | 37 | 14 |
| 4-fluorophenyl | 37 | 14 |
| propynyl | 37 | 14 |
| cyclobutyl | 37 | 15 |
| trimethylsilyl | 38 | 15 |
| propargyl | 38 | 14 |
| tert-butyl | 38 | 15 |
| isopropyl | 38 | 15 |
| methyl | 38 | 15 |
| ethyl | 38 | 15 |
| silyl | 38 | 16 |
| H | 38 | 15 |
| fluoromethyl | 39 | 14 |
| dimethylphosphino | 39 | 16 |
| 2-furyl | 39 | 15 |
| amino | 39 | 17 |
| 2-hydroxyethyl | 40 | 17 |
| methoxymethyl | 40 | 15 |
| hydroxymethyl | 41 | 16 |
| carbamoyl | 41 | 15 |
| oxiranyl | 42 | 16 |
| dihydroxyboryl | 42 | 14 |
| carboxymethyl | 42 | 13 |
| aminomethyl | 43 | 17 |